Isomers by computed energy, kJ/mol (electronic energies, gas phase; best shapes found; ±3 kJ/mol)

BrC1=NC=CCC1  0
[C-]#[N+]C1(Br)CCC1  115
Br[C@]12CC[C@H]1C=N2  142
C=CC1(Br)C=CN1  158

CC#C/C(O)=[NH+]/[CH-]C#N  0
CC#Cc1[nH+]c([NH-])co1  5
CC#CC(=O)N[C]C=N  89
CC#CC(=O)NC1=CN1  137

CSC(=O)CC(F)(F)F  0
COC(=S)CC(F)(F)F  55
CSC(=O)C(F)(F)CF  72
CS/C(O)=C/C(F)(F)F  74
CS/C(O)=C\C(F)(F)F  87

CC(=O)CCC(=O)SCS  0
C/C(O)=C/CC(=O)SCS  37
CC(=O)CCC1(O)SCS1  53
CC(=O)C/C=C(\O)SCS  65
C=C1CCC(O)(SCS)O1  68
CC1=CCC(O)(SCS)O1  70